Lowest calculated barriers found (gas phase, no zero-point energy; products apart; ±0.6 kcal/mol)

From C=C=CSC(=S)N(C)C
1. C#CCSC(=S)N(C)C; reaction energy +1.0 kcal/mol   activation energy 29.9 kcal/mol  ([3,3] sigmatropic shift)
2. C=C=CN(C)C.S=C=S; reaction energy +7.7 kcal/mol   activation energy 57.4 kcal/mol